Computed reactions and barriers (electronic energies, gas phase; products apart; ±0.6 kcal/mol)

C/C([S:3][NH:2]C#[CH:1])=[C:4](\C)N → CC(=[S:3])[C:4](C)(N)[CH:1]=C=[NH:2] ([3,3] sigmatropic shift): broken N2–S3; formed C1–C4; ΔE -22 kcal/mol, Ea = 14 kcal/mol

C#C[NH:1][S:2]/C(C)=C(/C)[NH2:3] → C#C[NH2:1].CC(C(C)=[NH:3])=[S:2] (fragmentation): broken N1–S2, N3–H4; formed N1–H4; ΔE +7 kcal/mol, Ea = 29 kcal/mol